Calculated relative energies of isomers, kJ/mol (gas phase, electronic energies; best shapes found)

isomer,energy
CC[C@@H](N=N)[C@@H](C)CO,0
C/C=C/C(CO)CNN,36 ± 3
CC[C@@H]1[C@H](CO)CN1N,36 ± 3

---

isomer,energy
CO[C@@]1(C)C=C(Br)[C@H](C)O1,0
CO/C(C)=C(C)/C(Br)=C/O,52 ± 3
COC(C)=C=C(Br)C(C)O,109 ± 3

---

isomer,energy
CC1CNCCC1=O,0
CC1CN(C)CC1=O,30 ± 2
CC1=C(O)CCNC1,42 ± 2
C=NCC/C(O)=C/C,98 ± 2
C=NCC(C)C(=C)O,101 ± 2
C=NCC/C(O)=C\C,107 ± 2

---

isomer,energy
C=C(C)C#CCCO,0
CC(C)=C=C=CCO,38 ± 1
CC(C)=C=C1CCO1,47 ± 1
C=C(C)C#COCC,68 ± 1
CC1(C)C#COCC1,174 ± 1

---

isomer,energy
CCP(C)[NH2+]C(C)(C)C,0
CP(C)C[NH2+]C(C)(C)C,28 ± 3
CC(C)C[NH2+]CP(C)C,48 ± 3

---

isomer,energy
CC1(C)SCCC1=O,0
CC1SC(C)(C)C1=O,45 ± 2
CC(=S)C(=O)C(C)C,66 ± 2
C=C(C)C(=O)C(C)S,77 ± 2
C=CC(=O)C(C)(C)S,79 ± 2
CC1=C(O)C(C)(C)S1,103 ± 2